Computed reactions, easiest found (electronic energies, gas phase; reactants and products apart; from a machine-learned potential)

reaction, barrier, reaction energy (kcal/mol)
BC.O=C=CCF >> CBO/C=C/CF  6.2 ± 0.5  -57.6 ± 0.5
BC.O=C=CCF >> CBO/C=C\CF  6.4 ± 0.5  -57.5 ± 0.5
BC.O=C=CCF >> BO/C(C)=C\CF  19.1 ± 0.5  -47.8 ± 0.5
BC.O=C=CCF >> CBC(F)C=C=O.[H][H]  27.5 ± 0.5  2.4 ± 0.5
BC.O=C=CCF >> C=C/C(F)=[O+]/[BH2-]C  43.2 ± 0.5  -25.1 ± 0.5
BC.O=C=CCF >> BCC(=O)CCF  54.2 ± 0.5  -28.7 ± 0.5
CP(C)CC=C=O.Oc1ccccc1 >> CP(C)C/C=C(\O)C1C=CC=CC1=O  19.4 ± 1.0  -3.9 ± 1.0
CP(C)CC=C=O.Oc1ccccc1 >> CP(C)CCC(=O)Oc1ccccc1  37.6 ± 1.0  -34.8 ± 1.0
BO.O=C=CCS >> OBO/C=C\CS  16.0 ± 0.5  -56.5 ± 0.5
BO.O=C=CCS >> O=C=CCS[BH2-][OH2+]  19.0 ± 0.5  1.9 ± 0.5
BO.O=C=CCS >> SC/C=C1\O[BH2-][OH+]1  22.7 ± 0.5  4.2 ± 0.5
BO.O=C=CCS >> BO/C(O)=C/CS  37.9 ± 0.5  -11.6 ± 0.5
NC(=O)C(=O)C(=O)F >> NC(=O)C(=O)F.[C-]#[O+]  37.6 ± 0.6  -3.2 ± 0.6
NC(=O)C(=O)C(=O)F >> N=C(O)C(=O)C(=O)F  51.9 ± 0.6  13.4 ± 0.6
NC(=O)C(=O)C(=O)F >> O=C1NC(O)(F)C1=O  64.5 ± 0.6  17.9 ± 0.6
O=C=C(F)CO >> C=C(F)C(=O)O  45.5 ± 0.4  -38.2 ± 0.4
O=C=C(F)CO >> O=C/C(F)=C/O  46.5 ± 0.5  -19.8 ± 0.4
O=C=C(F)CO >> O=C1OCC1F  56.3 ± 0.4  -25.2 ± 0.4
O=C=C(F)CO >> C=O.OC#CF  61.5 ± 0.4  57.2 ± 0.4
O=C=C(F)CO >> OC1=C(F)CO1  69.7 ± 0.5  11.4 ± 0.5
CC/C=N/OC(C)(S)C=S >> CC(=S)C=S.CC/C=[NH+]/[O-]  20.6 ± 0.7  24.5 ± 0.7
CC/C=N/OC(C)(S)C=S >> CCC(N=O)S/C=C(\C)S  30.1 ± 0.7  7.2 ± 0.7
CC/C=N/OC(C)(S)C=S >> CC/C=N/O[C@]1(C)S[C@H]1S  34.4 ± 0.7  -1.5 ± 0.7
CC/C=N/OC(C)(S)C=S >> CC(=S)C=S.CCCN=O  49.8 ± 0.7  28.0 ± 0.7